Isomers by computed energy, kcal/mol (gas phase, electronic energies; best shapes found; ±0.6 kcal/mol)

isomer,energy
C/C=N\[C@@H]1SC[C@@H]1C,0.0
C=CCS/C=N\CC,2.7
C=C/N=C\C(C)CS,3.7
CC=[N+]=CC(C)C[S-],31.5